Lowest calculated barriers found (gas phase, no zero-point energy; products apart; ±0.6 kcal/mol)

Start: CSC1C(=O)OC([O-])=C1[Si](C)(C)C
  CSC1([O-])C=C([Si](C)(C)C)C(=O)O1   Ea = 17 kcal/mol   ΔE = 16 kcal/mol

---

Start: CSC(N)/C(C)=C/CO
  C/C(C=N)=C\CO.CS   Ea = 43 kcal/mol   ΔE = 17 kcal/mol
  CS[C@@H](N)[C@@H](C)[C@@H]1CO1   Ea = 76 kcal/mol   ΔE = 11 kcal/mol
  C=CC(=C)C(N)SC.O   Ea = 78 kcal/mol   ΔE = 11 kcal/mol
  C=C=C(C)C(N)SC.O   Ea = 79 kcal/mol   ΔE = 22 kcal/mol
  CS/C=C(C)\C=C\O.N   Ea = 82 kcal/mol   ΔE = 6 kcal/mol

---

Start: [BH3-][O+]1CC1c1ccccc1
  BOCCc1ccccc1   Ea = 33 kcal/mol   ΔE = -60 kcal/mol
  BO.C=Cc1ccccc1   Ea = 51 kcal/mol   ΔE = -47 kcal/mol